Easiest reactions found, calculated (gas phase, no zero-point energy; relative to separate molecules; products apart, ions in contact; closed-shell steps only)

Reactions of CC1=N[C@@H]2CS[C@H]1O2
  C=S.Cc1cocn1   barrier 28.4 ± 0.6 kcal/mol   reaction energy 22.8 ± 0.6 kcal/mol
  CC1=COC(C=S)N1   barrier 68.9 ± 0.6 kcal/mol   reaction energy 23.7 ± 0.6 kcal/mol
  C=C1N[C@@H]2CS[C@H]1O2   barrier 77.7 ± 0.6 kcal/mol   reaction energy 10.4 ± 0.6 kcal/mol

---

Reactions of C[C@@]12O[C@@H]1O[C@@H]2CF
  C[C@]1(C=O)O[C@@H]1CF   barrier 43.9 ± 0.6 kcal/mol   reaction energy -19.6 ± 0.6 kcal/mol

---

Reactions of COC(=O)C1=N[C@@H](Cl)[C@@H]2C[C@H]12
  C=C/C=C(\N=C\Cl)C(=O)OC   barrier 54.5 ± 2.1 kcal/mol   reaction energy 6.3 ± 0.8 kcal/mol
  COC(=O)C1=CCCC(Cl)=N1   barrier 57.2 ± 0.8 kcal/mol   reaction energy -13.6 ± 0.8 kcal/mol
  COC(=O)C1=NC=C2CC21.Cl   barrier 62.0 ± 2.2 kcal/mol   reaction energy 48.5 ± 0.8 kcal/mol
  COC(=O)C1=CCC=C(Cl)N1   barrier 63.6 ± 0.8 kcal/mol   reaction energy -14.0 ± 0.8 kcal/mol
  COC(=O)C1=CC(C)C(Cl)=N1   barrier 70.2 ± 0.8 kcal/mol   reaction energy -11.8 ± 0.8 kcal/mol

---

Reactions of CC(C)(C)[SH+]CCF
  CC(C)C[SH+]CCF   barrier 44.0 ± 0.6 kcal/mol   reaction energy 5.5 ± 0.6 kcal/mol
  C.CC(C)=[S+]CCF   barrier 60.2 ± 0.6 kcal/mol   reaction energy 14.0 ± 0.6 kcal/mol
  C=C[SH+]C(C)(C)C.F   barrier 66.1 ± 0.6 kcal/mol   reaction energy 8.5 ± 0.6 kcal/mol
  CC1(C)CCC[SH+]1.F   barrier 96.5 ± 0.6 kcal/mol   reaction energy -14.8 ± 0.6 kcal/mol

---

Reactions of CNBC(C)(N)SC
  CN[BH-](SC)C(C)=[NH2+]   barrier 12.7 ± 0.6 kcal/mol   reaction energy 7.4 ± 0.6 kcal/mol
  C=C(N)BNC.CS   barrier 42.0 ± 0.6 kcal/mol   reaction energy 19.3 ± 0.6 kcal/mol
  C=C(BNC)SC.N   barrier 73.8 ± 0.6 kcal/mol   reaction energy 12.5 ± 0.6 kcal/mol

---

Reactions of CC(C=C=C=O)CO
  C/C=C/C=C=O.C=O   barrier 32.1 ± 0.4 kcal/mol   reaction energy 2.8 ± 0.3 kcal/mol
  C[C@@H]1CO[C@H]1C=C=O   barrier 50.1 ± 0.3 kcal/mol   reaction energy -6.5 ± 0.3 kcal/mol
  C/C(=C/C=C=O)CO   barrier 51.5 ± 0.3 kcal/mol   reaction energy -16.8 ± 0.3 kcal/mol
  C#CC=O.C/C=C\O   barrier 56.0 ± 0.3 kcal/mol   reaction energy 25.3 ± 0.3 kcal/mol
  CC1C=CC(=O)OC1   barrier 58.8 ± 0.3 kcal/mol   reaction energy -47.2 ± 0.3 kcal/mol
  C#CC=O.C=CCO   barrier 59.1 ± 0.3 kcal/mol   reaction energy 31.0 ± 0.3 kcal/mol
  C=C(C)C=C=C=O.O   barrier 60.3 ± 0.3 kcal/mol   reaction energy 6.0 ± 0.3 kcal/mol
  C=O.CCC=C=C=O   barrier 90.5 ± 0.3 kcal/mol   reaction energy 18.8 ± 0.3 kcal/mol

---

Reactions of COC1=C(Cl)C(=C=N)O1
  COC(=O)C(Cl)=C=C=N   barrier 20.3 ± 2.1 kcal/mol   reaction energy -40.0 ± 0.6 kcal/mol
  CC1(Cl)C(=O)OC1=C=N   barrier 41.6 ± 2.1 kcal/mol   reaction energy -46.3 ± 0.7 kcal/mol
  COC1=C(Cl)C2(C=N2)O1   barrier 59.5 ± 0.6 kcal/mol   reaction energy 2.1 ± 0.6 kcal/mol

---

Reactions of CC(=O)C(C)=O.CCPCCN
  C=C([O-])C(C)=O.CCPCC[NH3+]   barrier 50.8 ± 0.8 kcal/mol   reaction energy 23.7 ± 0.8 kcal/mol
  CCP(CCN)OC(C)C(C)=O   barrier 54.7 ± 0.8 kcal/mol   reaction energy -24.8 ± 0.8 kcal/mol
  CCP[C@@H](C[NH3+])[C@](C)([O-])C(C)=O   barrier 69.0 ± 0.9 kcal/mol   reaction energy 34.2 ± 0.8 kcal/mol
  C[C@]1(CCPCCN)O[C@@]1(C)O   barrier 70.6 ± 0.9 kcal/mol   reaction energy 4.0 ± 0.8 kcal/mol

---

Reactions of C=C(O)C(C)(CC)OF
  C=C=O.CCC(C)=O.F   barrier 37.6 ± 2.1 kcal/mol   reaction energy -60.2 ± 0.6 kcal/mol
  C=C(O)OC(C)(F)CC   barrier 38.1 ± 0.7 kcal/mol   reaction energy -80.0 ± 0.6 kcal/mol
  CCC(C)(OF)C(C)=O   barrier 60.2 ± 0.6 kcal/mol   reaction energy -9.6 ± 0.6 kcal/mol
  C=C.CC(=O)C(C)=O.F   barrier 60.6 ± 0.6 kcal/mol   reaction energy -57.7 ± 0.6 kcal/mol

---

Reactions of CC/C(C)=C/CSC
  C=CC(C)CC.C=S   barrier 45.0 ± 0.6 kcal/mol   reaction energy 29.1 ± 0.6 kcal/mol
  C=CC(=C)CC.CS   barrier 55.2 ± 0.6 kcal/mol   reaction energy 21.9 ± 0.6 kcal/mol
  CCC(C)C1CSC1   barrier 97.3 ± 0.6 kcal/mol   reaction energy -1.0 ± 0.6 kcal/mol

---

Reactions of C=CNCC(C)(C)SC
  C=CNCC(C)C.C=S   barrier 73.9 ± 2.1 kcal/mol   reaction energy 27.5 ± 0.6 kcal/mol
  C=CN(C)CC(C)(C)S   barrier 74.3 ± 0.7 kcal/mol   reaction energy 3.6 ± 0.6 kcal/mol
  C=CCSC(C)(C)CN   barrier 80.9 ± 0.6 kcal/mol   reaction energy 0.2 ± 0.6 kcal/mol
  CC1(C)CNCCCS1   barrier 95.6 ± 0.7 kcal/mol   reaction energy -13.0 ± 0.6 kcal/mol

---

Reactions of CC(C)C#CC(C)(F)CO
  C=O.CC(F)=C=CC(C)C   barrier 50.4 ± 0.7 kcal/mol   reaction energy 24.8 ± 0.7 kcal/mol
  C/C(C#CC(C)C)=C\O.F   barrier 63.5 ± 0.7 kcal/mol   reaction energy 9.0 ± 0.7 kcal/mol
  CC(C)=C=C=C(C)CO.F   barrier 68.4 ± 0.7 kcal/mol   reaction energy 19.4 ± 0.7 kcal/mol
  CC(C)C1=CC(C)(F)CO1   barrier 73.1 ± 0.7 kcal/mol   reaction energy -28.6 ± 0.7 kcal/mol
  CC(C)/C=C1/OCC1(C)F   barrier 79.0 ± 0.8 kcal/mol   reaction energy -4.7 ± 0.7 kcal/mol
  CC(C)/C=C1/[C@@H](O)[C@]1(C)F   barrier 90.8 ± 0.9 kcal/mol   reaction energy 10.7 ± 0.7 kcal/mol
  C=O.CC(C)C#CC(C)F   barrier 98.2 ± 0.7 kcal/mol   reaction energy 23.2 ± 0.7 kcal/mol
  C#CC(C)C.C=C(F)CO   barrier 99.2 ± 0.7 kcal/mol   reaction energy 29.7 ± 0.7 kcal/mol